Computed reactions and their energies (gas phase, electronic energies; relative to separate molecules; closed-shell steps only; ±0.03 eV)

# O=C1OC(Cl)S1.ONCC1C=C1
→ O=C1O[C@@H](Cl)[C@H](/C=C\CNO)S1: ΔE = -3.12 eV

* * *

# C/N=N/P1OCCC1C
→ CN/N=P\C(C)CC=O: ΔE = 1.00 eV

* * *

# C#C/C(C)=N\N.C1=C2CC2ON1
→ C/C(=N/N)C1=C[C@@]23C[C@@H]2ON[C@@H]13: ΔE = -2.72 eV
→ C=C(/C(C)=N\N)[C@@]12C=NO[C@@H]1C2: ΔE = -3.96 eV

* * *

# CCC(N)/C=C/C=O
→ CCC(=N)CCC=O: ΔE = -0.33 eV
→ CCC(C=N)CC=O: ΔE = -0.10 eV
→ C[C@@H]1[C@@H](N)[C@H]1/C=C\O: ΔE = 0.71 eV
→ CCC(N)C=C=CO: ΔE = 1.10 eV